Lowest calculated barriers found (gas phase, electronic energies; products apart; closed-shell steps only; ±3 kJ/mol)

CCC(=N)CC(=C=O)CO
* C=C(C=O)CO.CCC#N, ΔE = 21 kJ/mol   barrier 235 kJ/mol
* CCC1=NC(=O)C(CO)C1, ΔE = -118 kJ/mol   barrier 256 kJ/mol
* N=C1CCC(C=O)(CO)C1, ΔE = -56 kJ/mol   barrier 278 kJ/mol
* CC.N#CCC(=C=O)CO, ΔE = 46 kJ/mol   barrier 426 kJ/mol